Isomers by computed energy, kJ/mol (gas phase, electronic energies; best shapes found)

| isomer | energy |
|---|---|
| CC1BO[SiH2]C/C=C/NC1 | 0 |
| CC1BOC(CC[SiH3])=NC1 | 92 ± 3 |
| CC1BO/C(=C\C[SiH3])NC1 | 127 ± 3 |
| C[C@@H]1BO[C@@H]([C@@H]2C[SiH2]2)NC1 | 174 ± 3 |
| CC(BO)CN=C=CC[SiH3] | 189 ± 3 |
| CC1[BH2-]OC(/C=C/[SiH3])=[NH+]C1 | 193 ± 3 |
| CC1=[BH-]OC(CC[SiH3])=[NH+]C1 | 208 ± 3 |
| BO/C(=C\C[SiH3])N/C=C\C | 237 ± 3 |
| CC1=[BH-]O/C(=C\C[SiH3])[NH2+]C1 | 318 ± 3 |

| isomer | energy |
|---|---|
| N/C(O)=C1/CCC1=S | 0 |
| N=C(O)C1=C(CS)C1 | 148 ± 2 |
| N/C(O)=C1/CC12CS2 | 157 ± 2 |
| N/C(O)=C1C=C/1CS | 250 ± 2 |

| isomer | energy |
|---|---|
| CC(Br)C(O)=S | 0 |
| CC(=O)C(S)Br | 19 ± 2 |
| CC(S)(Br)C=O | 36 ± 2 |
| C/C(O)=C(\S)Br | 43 ± 2 |
| CC(O)C(=S)Br | 50 ± 2 |
| C/C=C(/Br)SO | 110 ± 2 |

| isomer | energy |
|---|---|
| C=CN(C#N)C(=O)CC | 0 |
| CCC(=O)n1[c-][nH+]cc1 | 11 ± 3 |
| C=CN(C#N)/C(O)=C/C | 98 ± 3 |
| C=C/N=C(\CC)OC#N | 107 ± 3 |

| isomer | energy |
|---|---|
| N#C/C(F)=N\CCBr | 0 |
| N#C/C(F)=N/CCBr | 1 ± 2 |
| N#C/C(Br)=N/CCF | 18 ± 2 |
| N#C/C(Br)=N\CCF | 27 ± 2 |
| N#CC(F)(Br)N1CC1 | 94 ± 2 |
| FC1(N2CC2)N=C1Br | 220 ± 2 |

| isomer | energy |
|---|---|
| CNC1(O)CCCC1 | 0 |
| CCCC/C(C)=N/O | 121 ± 2 |
| CC1(NO)CCCC1 | 123 ± 2 |

| isomer | energy |
|---|---|
| C=C1C[SiH2]SC1N | 0 |
| C=C(C=N)C[SiH2]S | 33 ± 2 |
| C[C@@]12C[SiH2]S[C@@H]1N2 | 43 ± 2 |
| C=C(C[SiH3])C(N)=S | 86 ± 2 |

| isomer | energy |
|---|---|
| C/N=C/[C@@H](F)S[C@H](C)C=N | 0 |
| C=N/C=C(/F)SC(C)CN | 17 ± 3 |
| CC1CNN(C)C=C(F)S1 | 69 ± 3 |
| C=CCNN(C)CC(F)=S | 126 ± 3 |

| isomer | energy |
|---|---|
| CC1=C[C@@H]2C[C@H](C)C2=N1 | 0 |
| C#CN(C)/C(C=C)=C\C | 160 ± 3 |
| C#CN(C)/C(C=C)=C/C | 164 ± 3 |
| C#CN(C)C1=CCC1C | 175 ± 3 |
| C[C@@H]1C[C@H]2C=[C-][N+](C)=C12 | 244 ± 3 |
| C=[C-]/[N+](C)=C1\C=CC1C | 294 ± 3 |

| isomer | energy |
|---|---|
| CC(=O)/C(CCC(C)=[OH+])=N/O | 0 |
| CC(=O)CC/C(=[NH+]\O)C1CO1 | 64 ± 3 |
| CC(=[OH+])CC/C(=N\O)C1CO1 | 110 ± 3 |
| C[C-]1CC[C@@](N=[OH+])([C@@H]2CO2)[OH+]1 | 424 ± 9 |